Computed reactions, easiest found (gas phase, no zero-point energy; products apart; machine-learned potential)

Reactant: C/C=N/C(C)(SCN)N(O)S
Product: C/C=N/C(C)(N=S)SCN.O
Barrier: 150 ± 3 kJ/mol
Reaction energy: -52 ± 9 kJ/mol

Reactant: C/C=N/C(C)(SCN)N(O)S
Product: CC/N=C(\C)N(O)S.NC=S
Barrier: 168 ± 3 kJ/mol
Reaction energy: -10 ± 3 kJ/mol

Reactant: C/C=N/C(C)(SCN)N(O)S
Product: CC/N=C(\C)SCN.O=NS
Barrier: 177 ± 3 kJ/mol
Reaction energy: 22 ± 3 kJ/mol

Reactant: C/C=N/C(C)(SCN)N(O)S
Product: C[C@H]1NCS[C@@](C)(N(O)S)N1
Barrier: 196 ± 3 kJ/mol
Reaction energy: -65 ± 3 kJ/mol

Reactant: C/C=N/C(C)(SCN)N(O)S
Product: C[C@H]1NCS[C@](C)(N(O)S)N1
Barrier: 196 ± 3 kJ/mol
Reaction energy: -57 ± 3 kJ/mol

Reactant: C/C=N/C(C)(SCN)N(O)S
Product: C/C=N/C(C)(N=O)SCN.S
Barrier: 249 ± 9 kJ/mol
Reaction energy: 50 ± 3 kJ/mol